Isomers, calculated energies in kJ/mol (gas phase, electronic energies; best shapes found; ±2 kJ/mol)

isomer,energy
CC(=C=CC(=S)Br)SO,0
C=C1S(=O)C1(C)C(=S)Br,23
C#CC(C)(SO)C(=S)Br,48
C#C[C@@]1(C)SO[C@@]1(S)Br,89

isomer,energy
CC(=O)C(F)(Cl)Cl,0
O=CCC(F)(Cl)Cl,10
F[C@@]1(Cl)OC[C@H]1Cl,51
FC1COC1(Cl)Cl,82
FC(Cl)(Cl)C1CO1,104